Substituent effects on [R]CN=C=S with hydrogen chloride (addition), calculated (electronic energies, gas phase; relative to separate molecules; lowest routes found)

R = chloro: Cl.S=C=NCCl → S/C(Cl)=N/CCl

| R | barrier (kJ/mol) | reaction energy (kJ/mol) |
|---|---|---|
| hydroxy | 95 ± 2 | 5 ± 2 |
| 2-hydroxyethyl | 97 ± 2 | 9 ± 2 |
| 4-fluorophenyl | 104 ± 4 | 6 ± 4 |
| 2-oxopropyl | 106 ± 3 | 6 ± 3 |
| aminomethyl | 106 ± 2 | 13 ± 2 |
| mercapto | 107 ± 2 | 2 ± 2 |
| silyl | 108 ± 2 | 1 ± 2 |
| methyl | 109 ± 2 | 8 ± 2 |
| H | 109 ± 1 | 7 ± 1 |
| cyclopropyl | 109 ± 2 | 8 ± 2 |
| methoxy | 110 ± 2 | 7 ± 2 |
| 2-thienyl | 112 ± 3 | 4 ± 3 |
| 2-furyl | 113 ± 3 | 5 ± 3 |
| acetyl | 113 ± 2 | 6 ± 2 |
| ethyl | 113 ± 2 | 11 ± 2 |
| oxiranyl | 114 ± 2 | 7 ± 2 |
| methoxymethyl | 114 ± 2 | 8 ± 2 |
| difluoromethyl | 114 ± 2 | 0 ± 2 |
| hydroxymethyl | 119 ± 2 | 6 ± 2 |
| chloro | 122 ± 2 | 2 ± 2 |
| methylthio | 127 ± 2 | 6 ± 2 |
| nitro | 127 ± 2 | 3 ± 2 |
| phenoxy | 131 ± 4 | 6 ± 4 |